Loss of carbon monoxide: 8 computed examples (gas phase, no zero-point energy; products apart; closed-shell steps only; machine-learned potential)

reaction energy, barrier in kcal/mol
- C=NC(=O)[Si](C)(C)N → C=N[Si](C)(C)N.[C-]#[O+]: -9.0 ± 0.6, 33.3 ± 0.6
- C=C=C=C(C)C(=O)C(=O)F → C=C(C#CC)C(=O)F.[C-]#[O+]: -10.9 ± 0.7, 41.1 ± 0.7
- N#COC1C(=O)OC1=S → N#COC1SC1=O.[C-]#[O+]: +9.3 ± 0.6, 42.9 ± 0.6
- C[C@]1(C=O)C=C[C@@H](O)C1 → CC1=CCC(O)C1.[C-]#[O+]: +0.3 ± 0.4, 51.8 ± 0.4
- N=C=C(N)C#CCC=O → C=C=C=C(N)C=N.[C-]#[O+]: -12.5 ± 0.6, 60.4 ± 2.1
- CC(Br)(CO)C(=C=O)CCO → C[C@]1(Br)CO[C@@H]1CCO.[C-]#[O+]: +7.3 ± 0.8, 69.9 ± 0.8
- CCCC#CC=C=O → C#C/C=C\CC.[C-]#[O+]: +2.0 ± 0.3, 72.2 ± 0.3
- CCC(C=O)([SiH2]P)C(C)C → CCC([SiH2]P)C(C)C.[C-]#[O+]: +0.8 ± 0.7, 81.2 ± 0.7